Computed reactions, easiest found (electronic energies, gas phase; reactants and products apart; closed-shell steps only; machine-learned potential, ±0.02 eV)

reaction, barrier, reaction energy (eV)
C/C=C\NC(C)=O.Cl >> CC/C=N/C(C)=O.Cl  0.66  +0.30
C/C=C\NC(C)=O.Cl >> CC(=O)NCC(C)Cl  1.83  -0.81
C/C=C\NC(C)=O.Cl >> C.C/C=C\N=C=O.Cl  2.63  +0.67
C=C(C)C(F)F.O=[O+][O-] >> CC1(C(F)F)COOO1  0.19  -2.44
C=C/C=C\C(F)F.O >> C/C=C\C(O)C(F)F  2.50  -0.48
C=C/C=C\C(F)F.O >> OCC/C=C\C(F)F  2.50  -0.35